Isomers, calculated energies in kJ/mol (electronic energies, gas phase; best shapes found; from a machine-learned potential, ±3 kJ/mol)

| isomer | energy |
|---|---|
| [NH2+]=CCc1ccccc1 | 0 |
| c1ccc(C2C[NH2+]2)cc1 | 73 |
| C1=CCC(C2CN2)=C[CH+]1 | 215 |
| C1=CC(C2CN2)C=C[CH+]1 | 259 |

| isomer | energy |
|---|---|
| C=C1CCSC(=C)O1 | 0 |
| C=CC(=C)OC(C)=S | 12 |
| C#CCCSC(C)=O | 14 |
| C#CSCCC(C)=O | 51 |

| isomer | energy |
|---|---|
| C=C1NCNCNC1O | 0 |
| C=NC(O)C(=C)NCN | 43 |
| C=N[C@@H]1O[C@@]1(C)NCN | 89 |

| isomer | energy |
|---|---|
| C/C(CO)=C(\C)C(N)=S | 0 |
| CSC1(N)C=C(C)CO1 | 22 |
| CSC(=N)/C=C(/C)CO | 51 |
| CSC(N)=C=C(C)CO | 130 |
| CSC(N)C1=C(C)CO1 | 142 |

| isomer | energy |
|---|---|
| CB1CPCC(O)O1 | 0 |
| CB1CPC(CO)O1 | 27 |
| CB(O)CP/C=C\O | 44 |

| isomer | energy |
|---|---|
| C=C1CSC(C)C12[BH2-][S+]2C | 0 |
| C=CC1(C2(C)CS2)[BH2-][S+]1C | 68 |
| C=CC1(C(=C)CS)[BH2-][S+]1C | 96 |
| C=C/C([BH2-][S+]=C)=C(\C)CS | 144 |
| C=[S+][BH2-]/C(=C\C)C(=C)CS | 147 |